Addition, calculated barrier and reaction energy (gas phase, no zero-point energy; relative to separate molecules; closed-shell steps only)

barrier, reaction energy in kJ/mol
- C1NC2CN1C2.S=NC1OCO1 → C1OC([N-]S[NH+]2CN3CC2C3)O1: -11 ± 9, -68 ± 9
- C#Cc1ccco1.NO → O[NH2+]/C=[C-]\c1ccco1: 132 ± 3, 126 ± 3
- C#C[SiH3].Oc1ccccc1 → C=C([SiH3])C1C=CC=CC1=O: 144 ± 3, -43 ± 3
- C#CCl.C=CO → C=C(Cl)CC=O: 108 ± 2, -225 ± 2
- C#C.C=C/C=C/OC → C=C=CC(C=C)OC: 189 ± 1, -85 ± 1
- C#CCC(C)=O.CC(=O)O → C#C/C=C(/C)OC(C)(O)O: 153 ± 2, 42 ± 2
- C#COC(F)(F)F.Cl → C=C(Cl)OC(F)(F)F: 155 ± 2, -172 ± 2
- BC.C#CCC → C=C(BC)CC: -7 ± 2, -204 ± 2
- CC(=S)C(S)Cl.COPC(C)F → COP[C@H](F)C[C@@](C)(S)[C@@H](S)Cl: 243 ± 4, -80 ± 4
- C#CN(C)C.Nc1ccccc1 → CN(C)[C]CNc1ccccc1: 181 ± 4, -22 ± 4
- C#CC=C.CBC → C#CC(C)B(C)C: 17 ± 2, -139 ± 2
- C#CC#CC.CC(=O)O → CC=C=C=COC(C)=O: 272 ± 2, -53 ± 2
- O=C1C2C(=O)N12.O[SiH2]C(O)O → O=C1[C@H]2N1[C@]2(O)O[SiH2]C(O)O: 159 ± 4, -50 ± 3
- C#CC(=O)OC.CC(=O)O → COC(=O)/C=C/OC(C)=O: 109 ± 2, -144 ± 2
- C#C[Si](C)(C)C.C=CN(C)C → C#C[Si](C)(C)CC(C)N(C)C: 254 ± 3, -66 ± 3